Computed reactions, easiest found (gas phase, no zero-point energy; products apart; closed-shell steps only)

Start: C[BH2-]/[O+]=C(/C)OC(=O)CC1CCC1
- C[BH2-]/[O+]=C(/C)OC(=O)/C=C/CCC: barrier 84 ± 1 kcal/mol, reaction energy -7 ± 1 kcal/mol

---

Start: C[C@]12CO[C@H]1C2
- C=C(C)CC=O: barrier 42 ± 2 kcal/mol, reaction energy -34 ± 1 kcal/mol
- CC1(C=O)CC1: barrier 66 ± 2 kcal/mol, reaction energy -31 ± 1 kcal/mol
- C=O.CC1=CC1: barrier 67 ± 2 kcal/mol, reaction energy +28 ± 1 kcal/mol  (retro-[2+2] cycloaddition)